Calculated reaction path (gas phase, no zero-point energy; machine-learned potential, ±4 kJ/mol)

CC(C(=O)O)c1ccc(Cl)cc1 → C/C=C1/C=CC(Cl)=CC1.O=C=O (loss of carbon dioxide)

Reactant (Å):
C 2.12 -1.29 -0.22
C 1.18 -0.54 0.73
C 0.63 -1.56 1.73
O 1.30 -2.01 2.62
O -0.63 -1.98 1.55
C 0.11 0.27 0.04
C -0.42 -0.10 -1.20
C -1.44 0.65 -1.79
C -1.93 1.77 -1.14
Cl -3.18 2.70 -1.87
C -1.42 2.15 0.10
C -0.40 1.40 0.67
H 2.57 -0.60 -0.94
H 2.91 -1.76 0.36
H 1.60 -2.07 -0.77
H 1.79 0.14 1.33
H -1.04 -1.47 0.84
H -0.04 -0.96 -1.72
H -1.85 0.36 -2.75
H -1.81 3.03 0.59
H -0.00 1.70 1.63

Transition state (Å), 224 kJ/mol above it:
C 2.18 -1.36 -0.14
C 1.30 -0.43 0.68
C 0.31 -1.56 1.62
O 0.77 -1.67 2.74
O -0.60 -2.08 0.96
C 0.31 0.36 0.04
C -0.49 -0.26 -1.01
C -1.65 0.46 -1.51
C -2.04 1.62 -0.93
Cl -3.44 2.48 -1.47
C -1.28 2.18 0.15
C -0.16 1.57 0.62
H 2.83 -0.79 -0.80
H 2.79 -1.96 0.53
H 1.58 -2.05 -0.74
H 1.84 0.10 1.45
H -0.82 -1.16 -0.30
H 0.07 -0.80 -1.77
H -2.21 0.06 -2.34
H -1.63 3.11 0.58
H 0.40 2.01 1.44

Product (Å), at 68 kJ/mol:
C 2.36 -1.49 -0.25
C 1.70 -0.30 0.37
C -1.01 -1.17 2.28
O -0.51 -0.66 3.19
O -1.53 -1.69 1.38
C 0.56 0.27 -0.07
C -0.18 -0.25 -1.28
C -1.53 0.35 -1.51
C -1.97 1.38 -0.77
Cl -3.53 2.08 -1.05
C -1.18 1.96 0.31
C 0.02 1.42 0.63
H 3.09 -1.18 -1.01
H 2.91 -2.06 0.50
H 1.64 -2.14 -0.73
H 2.20 0.16 1.22
H -0.30 -1.34 -1.20
H 0.43 -0.09 -2.18
H -2.15 -0.05 -2.29
H -1.58 2.81 0.84
H 0.59 1.83 1.44

Bond lengths, start to saddle to product (Å; atoms in order): C2-C3 1.53, 1.78, 3.44; O5-H17 0.96, 1.57, 2.88; C7-H17 2.53, 1.19, 1.09